Calculated reactions, lowest barriers found (gas phase, electronic energies; reactants and products apart; closed-shell steps only; machine-learned potential, ±0.03 eV)

From COO.COS(C)(=O)=O
  COOS(C)(=O)(O)OC   Ea = 1.89 eV   energy change +1.44 eV  (addition)
  COOC.CS(=O)(=O)O   Ea = 2.48 eV   energy change -0.13 eV


From C=COC.COS(C)(=O)=O
  C=S(=O)(OC)OC(C)OC   Ea = 2.36 eV   energy change +1.16 eV  (addition)
  CCC(OC)OS(C)(=O)=O   Ea = 2.89 eV   energy change -1.35 eV
  C=COCS(C)(=O)(O)OC   Ea = 4.08 eV   energy change +2.01 eV  (addition)


From BC.CS(=O)(=O)OCC1CO1
  CBOCC1CO1.C[SH](=O)=O   Ea = 1.47 eV   energy change -1.38 eV